Calculated reactions, lowest barriers found (electronic energies, gas phase; products apart; ±2 kJ/mol)

**O=C[C@@H]1P[C@H]1CO**

| product | barrier (kJ/mol) | reaction energy (kJ/mol) |
|---|---|---|
| OCC1C=COP1 | 162 | -50 |
| O/C=C\P=C\CO | 230 | +33 |
| O/C=C1\PC1CO | 293 | +76 |
| C=C1PC1C=O.O | 316 | +87 |